Isomers, calculated energies in kcal/mol (gas phase, no zero-point energy; best shapes found; machine-learned potential, ±0.6 kcal/mol)

| isomer | energy |
|---|---|
| C/N=N/CSO[SiH2]N | 0.0 |
| CN/N=C\SON[SiH3] | 82.4 |
| C/N=N/CSON[SiH3] | 83.5 |

| isomer | energy |
|---|---|
| CC1CCNSCC1 | 0.0 |
| CC1CC[NH+]([S-])CC1 | 7.3 |
| CC(CC=S)CCN | 7.4 |
| C=NSCCC(C)C | 11.2 |
| C=CC(C)CC[NH2+][S-] | 27.9 |

| isomer | energy |
|---|---|
| NC1(F)CCO1 | 0.0 |
| NCC(F)C=O | 0.5 |
| N=CC(F)CO | 4.9 |
| N[C@@H]1OC[C@@H]1F | 12.2 |

| isomer | energy |
|---|---|
| CSC(=O)C(C)(O)Cl | 0.0 |
| COC(C)(Cl)C(=O)S | 14.8 |
| COC(C)(Cl)C(O)=S | 19.4 |

| isomer | energy |
|---|---|
| CCC(C)C#CO[SiH](C)C | 0.0 |
| CCC(C)C1=C(C)OC[SiH2]1 | 6.8 |
| CCC(C)C(=C=O)C[SiH2]C | 9.5 |
| CC[C@@H](C)[C@H]1[C]OC[Si@H]1C | 47.7 |
| CCC(C)C#COC[SiH2]C | 50.5 |

| isomer | energy |
|---|---|
| C=C=N/C=C(/Cl)CC | 0.0 |
| C=C1N=CC1(Cl)CC | 1.7 |
| CCC1=CN=C1CCl | 31.4 |

| isomer | energy |
|---|---|
| NC(=O)N(N)/C(Cl)=C/O | 0.0 |
| N/N=C(Cl)/C(O)=C(/N)O | 9.0 |
| NN1C(Cl)=C(O)C1(N)O | 36.0 |

| isomer | energy |
|---|---|
| CC(=O)[N+](C)(C)CN=C=S | 0.0 |
| CC(=O)[S+]=C=NCN(C)C | 19.8 |
| C=C(O)[S+]=C=NCN(C)C | 38.4 |

| isomer | energy |
|---|---|
| CO/C(C)=[O+]\CCCl | 0.0 |
| CC(=O)[O+](C)CCCl | 20.6 |
| C=C(O)[O+](C)CCCl | 39.5 |

| isomer | energy |
|---|---|
| CSCC/C=C/N=O | 0.0 |
| CSCC/C=C\N=O | 0.6 |
| CSCCC=C=NO | 2.8 |